Calculated relative energies of isomers, kJ/mol (gas phase, no zero-point energy; best shapes found; machine-learned potential, ±3 kJ/mol)

CN(C)CC(=O)N(C)C  0
C/N=C(\CN(C)C)OC  75
CN(C)/C=C(\O)N(C)C  78
CN(C)/C=C(\[O-])[NH+](C)C  165